Calculated reactions, lowest barriers found (electronic energies, gas phase; relative to separate molecules; products apart, ions in contact)

Reactions of C=NCC#CN.NOCCCS
1. C=NCC([C]N)SCCCON; energy change -8.1 ± 0.8 kcal/mol, barrier 30.9 ± 0.8 kcal/mol
2. C=NCC=C=[NH2+].[NH-]OCCCS; energy change +39.6 ± 2.2 kcal/mol, barrier 43.2 ± 2.2 kcal/mol
3. C=NC/C=C(/N)SCCCON; energy change -41.9 ± 0.8 kcal/mol, barrier 53.6 ± 2.2 kcal/mol
4. C=NCC=C=N.NOCCCS; energy change -10.6 ± 0.8 kcal/mol, barrier 60.1 ± 0.9 kcal/mol

Reactions of CC(O)/C=N/N.N/C=C1/CC1Br
1. C[C@H](O)[C@H](N=N)[C@H](N)[C@@H]1C[C@H]1Br; energy change -19.2 ± 0.9 kcal/mol, barrier 31.1 ± 0.9 kcal/mol
2. C[C@H](O)CN(N)[C@]1(C=N)C[C@H]1Br; energy change -17.3 ± 0.8 kcal/mol, barrier 46.1 ± 0.9 kcal/mol